Loss of water, calculated (gas phase, electronic energies; products apart; closed-shell steps only; ±0.6 kcal/mol)

(barrier, reaction energy; kcal/mol)
OC1(S)N[SiH2]S1 → O.S=C1N[SiH2]S1: 37, -5
CP/C(C)=C(/CBr)NO → C/P=C(\C)C(=N)CBr.O: 39, -28
C=COC(C)NO → C=COC(C)=N.O: 65, -35
C[C@@]1(O)N[C@]1(C)SCC=N → C=C1NC1(C)SCC=N.O: 84, 28
C=C(O)CC(O)/C=N/CC → C=C(O)CC=C=NCC.O: 86, 26